Calculated relative energies of isomers, kJ/mol (gas phase, no zero-point energy; best shapes found; machine-learned potential)

C/C(=C\C(N)=O)C(C)(O)CF  0
C=C(CC(N)=O)C(C)(O)CF  5 ± 3
C=C1C[C@@](N)(O)O[C@]1(C)CF  36 ± 3
C=C(CC(=N)O)C(C)(O)CF  64 ± 3
C=C(/C=C(/N)O)C(C)(O)CF  76 ± 3
C=C(/C=C(/[NH3+])[O-])C(C)(O)CF  175 ± 3

---

C=C1CC(C)CCC1=S  0
C[C@@H]1C=C2CS[C@@H]2CC1  22 ± 3
SC1=C2CCC(CC1)C2  75 ± 3
C=C(C)C(=S)C/C=C/C  79 ± 3
C[C@@H]1CC=C2S[C@]2(C)C1  80 ± 3
C=CCCC(=S)C(=C)C  87 ± 3

---

C/C=C(\S)C(=O)F  0
C/C=C(/S)C(=O)F  20 ± 2
CCC(=S)C(=O)F  24 ± 2
C/C=C1/SC1(O)F  138 ± 2

---

C=C(F)OCN/C=C\C=O  0
C=C(F)OC/N=C/C=C\O  28 ± 3
C=C(F)OC/N=C/CC=O  36 ± 3
C=C(F)OC/N=C/C=C/O  42 ± 3
C=C(F)OC/N=C\C=C\O  64 ± 3
C=C(F)OCN1C=CC1O  124 ± 3

---

COCCC[Br+]C(C)(C)C  0
COCCCC(C)(C)[Br+]C  15 ± 3
COCCC[Br+]CC(C)C  27 ± 3

---

NC1C/C(=N/O)N=C1Cl  0
NC1=C(Cl)N/C(=N/O)C1  7 ± 3
NC1=C(Cl)N=C(NO)C1  26 ± 3
N=C1CC(NO)N=C1Cl  27 ± 3
NC1=CC(NO)N=C1Cl  32 ± 3
NC1C=C(NO)N=C1Cl  61 ± 3

---

O=C1CCP2SN=C12  0
O=C1CCP=C1N=S  51 ± 9
O=C1SN=C1P1CC1  62 ± 9
O=C=C(N=S)P1CC1  121 ± 9
O=C=C=NSP1CC1  143 ± 9

---

CC(=O)C1(C)CCCN1  0
CC1=C(C)OCCCN1  78 ± 3
C=CCNC(C)C(C)=O  85 ± 3

---

C=CC1=C(C)N[C@@H](O)[C@H]1N  0
C=C/C(=C(\C)N)C(N)C=O  30 ± 3
C=C/C(C(C)=N)=C(\N)CO  40 ± 3
C=C(N)/C(=C\C)C(N)C=O  43 ± 3
C=C=C(C(C)=N)C(N)CO  121 ± 3

---

CC(C)=CC(=O)O  0
C=C(C)C=C(O)O  104 ± 1
CC#CC(C)(O)O  173 ± 1
CC(C)=C=C(O)O  188 ± 1
CC(C)(O)C#CO  238 ± 1